Partners for CN(C)C1=CC(=O)OC1=O: lowest computed barriers found (gas phase, electronic energies; relative to separate molecules; ±0.9 kcal/mol)

- ozone → CN(C)[C@@]12OOO[C@@H]1C(=O)OC2=O (barrier 2.6 kcal/mol, reaction energy -38.2 kcal/mol)
- phosphoric acid → CN(C)C1=CC(=O)OC1(O)OP(=O)(O)O (barrier 11.7 kcal/mol, reaction energy -0.4 kcal/mol)
- hydroxyborane → CN(C)[C@@H]1C(=O)OC(=O)[C@H]1BO (barrier 16.3 kcal/mol, reaction energy -21.9 kcal/mol)
- ammonia → CN(C)/C(=C/C(N)=O)C(=O)O (barrier 29.3 kcal/mol, reaction energy -5.1 kcal/mol)
- hydroxylamine → CN(C)/C(=C/C(=O)ON)C(=O)O (barrier 29.5 kcal/mol, reaction energy -7.9 kcal/mol)
- hydrogen fluoride → CN(C)C1(F)CC(=O)OC1=O (barrier 32.9 kcal/mol, reaction energy -1.7 kcal/mol)
- boron trifluoride → CN(C)[C@@]1(F)C(=O)OC(=O)[C@@H]1B(F)F (barrier 33.2 kcal/mol, reaction energy 30.5 kcal/mol)
- hydrazine → CN(C)C1=CC(O)(NN)OC1=O (barrier 34.0 kcal/mol, reaction energy -3.6 kcal/mol)
- phenol → CN(C)[C@@]12C(=O)OC(=O)[C@@H]1[C@H]1C=C[C@@H]2C(O)=C1 (barrier 38.4 kcal/mol, reaction energy 11.6 kcal/mol)